[R]C(C)Br with nitrone: computed barriers against R (gas phase, electronic energies; relative to separate molecules; lowest routes found; ±0.03 eV)

R = formyl: C=[N+](C)[O-].CC(Br)C=O → CC(C=O)ON(C)CBr

| R | barrier (eV) | reaction energy (eV) |
|---|---|---|
| formyl | 2.09 | -0.71 |
| oxiranyl | 1.89 | -0.58 |
| H | 1.99 | -0.67 |
| isopropyl | 1.53 | -0.72 |
| acetyl | 1.88 | -0.60 |
| difluoromethyl | 2.11 | -0.71 |
| hydroxy | 0.82 | -0.83 |
| tert-butyl | 1.43 | -0.74 |